Loss of methylamine: 5 computed examples (gas phase, electronic energies; products apart; closed-shell steps only; from a machine-learned potential, ±2 kJ/mol)

barrier, reaction energy in kJ/mol
CN[C@@]1([C@](C)(O)CS)CON1>>CC(O)(CS)C1=NOC1.CN  239  +46
CCCSCNNC>>CCCSC=N.CN  271  -47
CNOCC(C)(O)S>>CC(O)(S)C=O.CN  276  -116
CCCCCCOCN>>CCCCCC=O.CN  292  +36
CNC(C)(Br)COC>>C=C(Br)COC.CN  319  +124